Calculated reactions, lowest barriers found (electronic energies, gas phase; products apart, ions in contact; closed-shell steps only; from a machine-learned potential)

reaction, barrier, reaction energy (kJ/mol)
O=C(O)C/C=C/[O-] >> O=CCCC(=O)[O-]  18 ± 1  -48 ± 1
O=C(O)C/C=C/[O-] >> O=C([O-])C/C=C/O  108 ± 1  9 ± 1
O=C(O)C/C=C/[O-] >> O=C/C=C\C([O-])O  205 ± 1  126 ± 1
O=C(O)C/C=C/[O-] >> O=C(O)C/[C-]=C/O  296 ± 1  197 ± 1
C=CN1[C@H](C)O[C@@H]1C >> C=C/N=C/C.CC=O  192 ± 2  12 ± 2
C=CN1[C@H](C)O[C@@H]1C >> C=COC(C)/N=C/C  206 ± 2  -25 ± 2
C=CN1[C@H](C)O[C@@H]1C >> C=COC(C)/N=C\C  215 ± 3  -9 ± 2
NC(S)(CS)C(=S)Cl >> [NH3+]C([S-])(CS)C(=S)Cl  129 ± 2  54 ± 2
NC(S)(CS)C(=S)Cl >> N[C@@]1(CS)S[C@@]1(S)Cl  162 ± 2  24 ± 2
NC(S)(CS)C(=S)Cl >> Cl.NC1(S)CSC1=S  166 ± 2  22 ± 2
NC(S)(CS)C(=S)Cl >> [NH2+]=C(CS)C(=S)Cl.[SH-]  173 ± 9  140 ± 9
NC(S)(CS)C(=S)Cl >> N[C@@]1(S)CS[C@@]1(S)Cl  174 ± 2  14 ± 2
Cl[C@@]12CO[Si@@H](C1)SC=N2 >> [C-]#[N+][C@]1(Cl)CO[Si@H](S)C1  197 ± 3  67 ± 3
Cl[C@@]12CO[Si@@H](C1)SC=N2 >> S=C/N=C1/CO[SiH](Cl)C1  323 ± 3  -24 ± 3
Cl[C@@]12CO[Si@@H](C1)SC=N2 >> N=CS[SiH]1CC(Cl)=CO1  342 ± 3  45 ± 3
N[C@@H]1O[C@@]2(F)O[C@@H]1S2 >> [NH2+]=CC([S-])OC(=O)F  53 ± 2  -41 ± 2
N[C@@H]1O[C@@]2(F)O[C@@H]1S2 >> NC(C=O)OC(F)=S  99 ± 2  -63 ± 2
CCCC/C(C)=C(/Cl)SC >> CCCCC(C)(C)C(=S)Cl  294 ± 9  -17 ± 3
CCCC/C(C)=C(/Cl)SC >> CCCC1C(C)=C1Cl.CS  440 ± 9  230 ± 3
CC(C)(C)/C=C/[O-] >> [CH2-]C(C)(C)CC=O  237 ± 1  155 ± 1
CC(C)(C)/C=C/[O-] >> CC(C)(C)/[C-]=C/O  241 ± 1  149 ± 1
CC(C)(C)/C=C/[O-] >> CC(C)(C)/C=[C-]/O  281 ± 2  154 ± 1
CC(C)(C)/C=C/[O-] >> [CH2-]C(C)(C)/C=C/O  318 ± 1  210 ± 8
CC(C)(C)/C=C/[O-] >> [CH-]=COC(C)(C)C  521 ± 9  213 ± 1
C#COP(SC)SN >> CSP(C=C=O)SN  162 ± 2  -123 ± 2
COC(=C(\C)O)/C(O)=C(/C)N >> CO/C(C(C)=O)=C(\O)C(C)N  112 ± 3  -41 ± 3
COC(=C(\C)O)/C(O)=C(/C)N >> COC(=C=C(C)N)C(C)=O.O  181 ± 3  58 ± 3
CCC(/N=N\C)NC >> C=N/N=C/CC.CN  171 ± 2  14 ± 2
C/C=C(/N)C#CC=O >> CC1OC=C=C=C1N  245 ± 2  205 ± 2
C/C=C(/N)C#CC=O >> CCC(=N)C#CC=O  279 ± 2  -1 ± 2
C#CC1(N(C)C)CC1 >> C[N+]1(C)C=[C-]C12CC2  250 ± 2  224 ± 2
C#CC1(N(C)C)CC1 >> C#CC1([NH+](C)C)[CH-]C1  281 ± 2  265 ± 2
C#CC1(N(C)C)CC1 >> C#C.CN(C)C1=CC1  349 ± 2  208 ± 2